Easiest reactions found, calculated (gas phase, no zero-point energy; products apart; closed-shell steps only)

**COCC(=O)C(=O)C(C)C**
  C=C(O)C(=O)C(C)C.C=O   ΔE = 9.0 ± 0.4 kcal/mol, activation energy 56.8 ± 0.4 kcal/mol  (loss of formaldehyde)
  CO/C=C(/O)C(=O)C(C)C   ΔE = 0.9 ± 0.4 kcal/mol, activation energy 71.6 ± 0.4 kcal/mol  ([1,3] hydrogen shift)
  COCC(=O)C(O)=C(C)C   ΔE = 4.1 ± 0.4 kcal/mol, activation energy 74.7 ± 0.4 kcal/mol  ([1,3] hydrogen shift)
  C=CC.COCC(=O)C=O   ΔE = 32.3 ± 0.4 kcal/mol, activation energy 78.1 ± 0.4 kcal/mol  (loss of propene)
  C.CC(C)C(=O)C(=O)C=O   ΔE = 5.3 ± 0.4 kcal/mol, activation energy 86.9 ± 2.0 kcal/mol  (loss of methane)
  CCC(C)C(=O)C(=O)CO   ΔE = -11.4 ± 0.4 kcal/mol, activation energy 109.8 ± 2.0 kcal/mol